Calculated reaction energies (electronic energies, gas phase; reactants and products apart; closed-shell steps only; ±3 kJ/mol)

CB1SC1C=O.CCCP
* CCCP[C@H](O)[C@@H]1SB1C, ΔE = -55 kJ/mol
* CCCPOCC1SB1C, ΔE = -77 kJ/mol
* CB1CS1.CCCPC=O, ΔE = +16 kJ/mol
* CB1S[C@H]1[C@@H](O)[C@@H](C)CP, ΔE = -47 kJ/mol
* CB1S[C@H]1[C@@H](O)CCCP, ΔE = -41 kJ/mol

* * *

CCCC(=S)P(Cl)OC
* C=O.CCC/C(S)=P\Cl, ΔE = +125 kJ/mol
* C=C.C=C(S)P(Cl)OC, ΔE = +112 kJ/mol
* CC/C=C(\S)P(Cl)OC, ΔE = -4 kJ/mol
* COP(Cl)C1(S)CCC1, ΔE = +19 kJ/mol

* * *

CC#CC(C)CCCN
* C=CCN.CC=C=CC, ΔE = +112 kJ/mol
* C=CCC(C)C#CC.N, ΔE = +59 kJ/mol
* CC1=CC(C)CCCN1, ΔE = -115 kJ/mol
* C=N.CC#CC(C)CC, ΔE = +88 kJ/mol
* C#CC.C=CCCCN, ΔE = +117 kJ/mol

* * *

NC1C=CC=CC1
* NC1=CC=CCC1, ΔE = -27 kJ/mol
* C=C/C=C\C=C/N, ΔE = +51 kJ/mol
* N.c1ccccc1, ΔE = -84 kJ/mol
* C1=C[C@H]2N[C@H]2CC1, ΔE = +51 kJ/mol
* N[C@H]1[C@H]2C=CC[C@@H]12, ΔE = +54 kJ/mol
* C1=CC[C@@H]2N[C@@H]2C1, ΔE = +48 kJ/mol

* * *

C#CC(=C)CS.C1CC1N1CS1
* C=C(CS)C(=C)C1SN1C1CC1, ΔE = -148 kJ/mol
* C=C=C(CS)C[C@H]1C[C@@H]1N1CS1, ΔE = -108 kJ/mol
* CC(=C=CC1(N2CS2)CC1)CS, ΔE = -119 kJ/mol

* * *

CCCC(Cl)(CN)CN
* CCC/C(=C\N)CN.Cl, ΔE = +68 kJ/mol
* CCC(Cl)C(CN)CN, ΔE = +11 kJ/mol
* CCC.N/C=C(/Cl)CN, ΔE = +89 kJ/mol
* C=N.CCCC(Cl)CN, ΔE = +98 kJ/mol